Lowest calculated barriers found (gas phase, no zero-point energy; relative to separate molecules; from a machine-learned potential, ±0.9 kcal/mol)

Start: C=C1PC(=C)S1.NC1C/C1=N/O

| product | reaction energy (kcal/mol) | barrier (kcal/mol) | kind |
|---|---|---|---|
| C=C1P[C@@](C)([C@@]2(N=O)C[C@@H]2N)S1 | -28.2 | 36.5 | addition |